Calculated barriers (electronic energies, gas phase; relative to separate molecules; closed-shell steps only)

From C/C=N/N=C/Cl

| product | barrier (kcal/mol) | kind |
|---|---|---|
| C[C@H]1N=N[C@@H]1Cl | 43 ± 1 | ring closure (ring of 4) |
| C=CN/N=C/Cl | 69 ± 1 | [1,3] hydrogen shift |


From OB(O)[C@H]1C[C@H]1c1ccco1

| product | barrier (kcal/mol) | kind |
|---|---|---|
| OB1O[C@@]2(CC=CO2)[C@@H]2C[C@H]12 | 56 ± 1 |  |
| OB1O[C@@H]2C=CO[C@H]2[C@@H]2C[C@H]12 | 69 ± 1 |  |
| C=C=CC(=O)[C@@H]1C[C@@H]1B(O)O | 94 ± 1 |  |


From O=NC1(CBr)CS1

| product | barrier (kcal/mol) | kind |
|---|---|---|
| O=[N+]=C(C[S-])CBr | 27 ± 2 | ring opening |
| C=C(CBr)SN=O | 42 ± 1 |  |


From O=C/C(Cl)=N/OCCl

| product | barrier (kcal/mol) | kind |
|---|---|---|
| Cl[C]NOCCl.[C-]#[O+] | 66 ± 1 | loss of carbon monoxide |
| C=O.O=C/C(Cl)=N/Cl | 69 ± 2 | loss of formaldehyde |


From CCC(C)(CCN)NC

| product | barrier (kcal/mol) | kind |
|---|---|---|
| C=CC(C)(CC)NC.N | 69 ± 1 | loss of ammonia |
| C.C/C=C(/CCN)NC | 97 ± 1 | loss of methane |
| C/N=C(/C)CCN.CC | 99 ± 1 | loss of ethane |
| C/N=C(\C)CCN.CC | 100 ± 1 | loss of ethane |
| C.CC/C(CCN)=N/C | 101 ± 1 | loss of methane |


From C#CC(=N)OC.C=C=NC(C)=N

| product | barrier (kcal/mol) | kind |
|---|---|---|
| C#CN(C(=C)C(=N)OC)C(C)=N | 42 ± 1 | addition |
| C#C/C(=N\C(C)=N/C(C)=N)OC | 52 ± 1 | addition |
| C#C/C(=N\C(=C)NC(C)=N)OC | 61 ± 1 | addition |